Calculated start, saddle point and product (gas phase, no zero-point energy; ±0.6 kcal/mol)

CCOC(C#N)CC → CC=O.CCC=C=N (loss of acetaldehyde)

19
reactant, positions in Å
C -0.63 0.86 -2.42
C 0.63 1.19 -1.63
O 0.44 1.16 -0.22
C 0.05 -0.08 0.32
C 1.00 -1.15 -0.07
N 1.74 -1.98 -0.39
C -0.01 0.07 1.83
C -0.51 -1.19 2.52
H -0.44 1.04 -3.48
H -0.92 -0.18 -2.31
H -1.45 1.49 -2.10
H 0.95 2.20 -1.84
H 1.44 0.51 -1.90
H -0.93 -0.37 -0.06
H 0.99 0.34 2.18
H -0.66 0.91 2.03
H 0.15 -2.04 2.34
H -0.57 -1.04 3.59
H -1.50 -1.46 2.16

19
transition state, 62 kcal/mol above the reactant
C -0.44 -0.67 2.99
C -0.25 -1.20 1.59
O -0.87 -0.63 0.62
C 0.11 0.66 -0.49
C 1.34 0.40 0.05
N 1.98 -0.21 0.86
C -0.26 0.18 -1.86
C 0.03 1.22 -2.94
H 0.25 -1.13 3.69
H -0.29 0.41 3.00
H -1.46 -0.87 3.32
H -0.08 -2.28 1.47
H 1.11 -0.90 1.40
H -0.37 1.56 -0.14
H -1.33 -0.04 -1.83
H 0.26 -0.75 -2.07
H -0.28 0.86 -3.91
H 1.10 1.44 -2.98
H -0.49 2.15 -2.73

19
product, +27 kcal/mol relative to the reactant
C -1.26 -1.12 2.13
C -1.47 -2.03 0.96
O -1.90 -1.68 -0.11
C 0.77 1.17 -0.10
C 1.68 0.53 0.60
N 2.62 -0.02 1.17
C 0.16 0.63 -1.36
C 0.39 1.56 -2.55
H -0.23 -1.19 2.47
H -1.49 -0.09 1.86
H -1.89 -1.44 2.96
H -1.20 -3.09 1.13
H 2.35 -0.66 1.91
H 0.46 2.14 0.27
H -0.90 0.47 -1.21
H 0.59 -0.36 -1.57
H -0.10 1.17 -3.44
H 1.45 1.67 -2.76
H -0.02 2.55 -2.34

Bond lengths, start to saddle to product (Å; atoms in order): C2–H13 1.09, 1.40, 4.16; O3–C4 1.40, 1.96, 3.91; N6–H13 2.92, 1.23, 1.02